Loss of hydrogen bromide, calculated reaction energy and barrier (electronic energies, gas phase; products apart; closed-shell steps only; ±2 kJ/mol)

(reaction energy, barrier; kJ/mol)
C=C(/C=N/CC=O)CCBr → Br.C=CC(=C)/C=N/CC=O: 88, 242
CC(CBr)CSSC(F)=S → Br.C=C(C)CSSC(F)=S: 76, 247
CCC[C@](C)(CC)[C@@H](C)Br → Br.C=CC(C)(CC)CCC: 94, 229
C[C@H](O)[C@@H](P)[C@](C)(Cl)Br → Br.C=C(Cl)[C@H](P)[C@H](C)O: 70, 203
CN(O)COC([SiH3])Br → Br.CN(O)COC=[SiH2]: 166, 225
OC[C@](F)(Br)[C@H](S)Br → Br.OCC(F)(Br)C=S: 73, 177
OC[C@](F)(Br)[C@H](S)Br → Br.OC/C(F)=C(\S)Br: 89, 253
OC[C@](F)(Br)[C@H](S)Br → Br.O/C=C(/F)C(S)Br: 85, 244
O=C(Br)C1(S)CC1 → Br.O=C1SC12CC2: 136, 150
CC/C(Br)=C(\F)N=N → Br.CC=C=C(F)N=N: 137, 331
C[C@@H](CS)[C@](Br)(CCl)[C@H](C)N → Br.C[C@@H](CS)/C(=C/Cl)[C@H](C)N: 77, 187
CC[C@]1(Br)C[C@H](C)O1 → Br.CCC1=CC(C)O1: 116, 135